Calculated reactions, lowest barriers found (electronic energies, gas phase; products apart; closed-shell steps only; ±0.7 kcal/mol)

reaction, reaction energy, barrier (kcal/mol)
C=CC(N=C=O)N(C)C >> C=C=CN(C)C.N=C=O  29.4  38.4
C=CC(N=C=O)N(C)C >> C=C/C=N/C=O.C=NC  30.9  57.3
C=CC(N=C=O)N(C)C >> CN(C)C1=NC(=O)CC1  -27.1  66.4
C=CC(N=C=O)N(C)C >> C=CC1N=C(O)CN1C  -0.1  83.0
C=CC(CC(C)=O)N=C=O >> C=C/C=C\C(C)=O.N#CO  38.7  56.6
C=CC(CC(C)=O)N=C=O >> C=CC1=NC(=O)OC(C)C1  -0.3  62.6
C=CC(CC(C)=O)N=C=O >> CC1=CC(N=C=O)CCO1  -3.1  69.3
C=CC(CC(C)=O)N=C=O >> C=C(C)O.C=C=CN=C=O  47.9  76.0
C=CC(CC(C)=O)N=C=O >> C=C=CCC(C)=O.N=C=O  29.4  81.6
C=CC(N=C=O)Oc1ccccc1 >> O=C=N/C=C\CC1C=CC=CC1=O  8.2  34.8
C=CC(N=C=O)Oc1ccccc1 >> O=C1CCC(Oc2ccccc2)=N1  -20.1  69.7
C=CC(N=C=O)Oc1ccccc1 >> C=CC1=NC(=O)[C@H]2C=CC=C[C@@H]2O1  14.1  80.5
C=CC(N=C=O)Oc1ccccc1 >> C=CC(=O)N=C=O.c1ccccc1  -4.9  98.4
C=CC(N=C=O)C(C)=O >> C=CC1=NC(=O)OC1C  -7.6  39.2
C=CC(N=C=O)C(C)=O >> CC(=O)/C=C/COC#N  25.0  43.1
C=CC(N=C=O)C(C)=O >> C=C/C(N=C=O)=C(/C)O  4.0  64.2
C=CC(N=C=O)C(C)=O >> C/C=C\N=C=O.C=C=O  23.5  69.0
C=CC(N=C=O)C(C)=O >> C=CC(N=C=O)C(=C)O  12.4  72.0
C=CC(N=C=O)C(C)=O >> CC(=O)C1C=CC(O)=N1  -5.4  80.3